Addition, calculated barrier and reaction energy (gas phase, no zero-point energy; relative to separate molecules; closed-shell steps only)

barrier, reaction energy in kcal/mol
CC=C(O)O.S=C1CC=N1 → C[C@H](C(=O)O)[C@H]1CC(=S)N1: -2 ± 1, -65 ± 1
CO/N=C(\C)F.[SiH3]/C=C1\CN1 → CON[C@](C)(F)[C@H]([SiH3])C1=NC1: 24 ± 1, -19 ± 1
C=C=CNN.CC(Br)SC=S → CC(Br)SCSCC#CNN: 28 ± 1, -12 ± 1
C=C1C[Si]1(F)P.CCC(C)NS → CC[C@H](C)NS[C@]1(C)C[Si@@]1(F)P: 28 ± 1, -35 ± 1
CS/N=C(/C)Cl.S=NC1COC1 → CSN(SN=C1COC1)C(C)Cl: 28 ± 2, -25 ± 2
C/N=C(/F)C#N.NC(=O)C1NO1 → C/N=C(/F)C(=N)OC(=N)C1NO1: 31 ± 1, 9 ± 1
C=C(N)CSC.C=C1CC(=O)S1 → C=C1C=C(OC(C)(N)CSC)S1: 31 ± 1, 5 ± 1
COC/C=C/N.N#CC(=N)CN → COCC(C=N)C(=N)C(=N)CN: 32 ± 1, -15 ± 1
CB1COC1=S.N=CSC1=CN1 → CB1COC1SN1C=C1SC=N: 33 ± 1, -5 ± 1
CC(S)C(=N)S.NC1=CCC1F → C[C@H](S)C(=S)N[C@H]1C[C@@H](F)[C-]1[NH3+]: 33 ± 1, 15 ± 1
C=NC(C)SN.N=C=CCCN → C[C@H](SN)N(C)[C@H](C#N)CCN: 34 ± 1, -38 ± 1
CC(=O)C(S)Cl.O=C(CO)CBr → C[C@](O)(OCC(=O)CBr)[C@@H](S)Cl: 37 ± 1, -8 ± 1
C=C(P)CO.O=NS → O/C=C(\P)CN(O)S: 37 ± 1, -16 ± 1
C[C@@H](N)[C@H](C)P.N#C/C(Br)=C/F → C[C@@H](NC(=N)/C(Br)=C/F)[C@H](C)P: 49 ± 1, -18 ± 1
C=C/N=C/CF.O=c1cno[nH]1 → C/C=N/C(CF)c1no[nH]c1=O: 64 ± 1, -29 ± 1